Computed reactions, easiest found (gas phase, no zero-point energy; from a machine-learned potential)

reaction, barrier, reaction energy (kJ/mol)
C=C/C(=N\C)C(C)C(=C)O>>C=C[C@@]1(NC)CC(=O)[C@@H]1C,124 ± 3,12 ± 3
C=C/C(=N\C)C(C)C(=C)O>>C/N=C1\[C@@H](C)CC(=O)[C@@H]1C,191 ± 3,-109 ± 3
C=C/C(=N\C)C(C)C(=C)O>>C/N=C1/[C@@H](C)[C@]2(O)CC[C@H]12,196 ± 9,46 ± 3
C=C/C(=N\C)C(C)C(=C)O>>C=C/C(=N\C)C(C)C(C)=O,263 ± 3,-38 ± 3